Computed reactant, transition state and product (electronic energies, gas phase; ±0.05 eV)

CC12CN1NS2 → CC1=[S+]N[N-]C1 (ring opening)

12
reactant, positions in Å
C -1.3 0.1 -0.9
C 0.0 0.2 -0.2
C 0.9 -1.0 -0.0
N 0.3 -0.4 1.2
N 1.2 0.7 1.5
S 0.9 1.7 0.1
H -1.7 -0.9 -0.7
H -2.0 0.8 -0.4
H -1.2 0.3 -1.9
H 0.5 -2.0 -0.2
H 2.0 -0.9 -0.1
H 0.7 1.2 2.3

12
transition state, 0.53 eV above the reactant
C -1.2 0.2 -1.1
C -0.1 0.2 -0.2
C 0.8 -1.0 0.2
N 0.5 -0.5 1.5
N 1.3 0.7 1.6
S 0.7 1.6 0.3
H -1.7 -0.8 -1.1
H -2.0 0.9 -0.9
H -0.9 0.3 -2.2
H 0.3 -1.9 0.1
H 1.8 -1.0 -0.1
H 0.9 1.2 2.5

12
product, 0.29 eV relative to the reactant
C -1.0 0.2 -1.4
C -0.4 0.2 -0.1
C 0.5 -0.9 0.4
N 0.9 -0.6 1.7
N 1.2 0.7 1.7
S 0.2 1.6 0.6
H -1.8 -0.6 -1.4
H -1.6 1.1 -1.6
H -0.3 0.0 -2.2
H -0.0 -1.9 0.4
H 1.4 -1.1 -0.3
H 1.2 1.2 2.6

Changing bonds at start, saddle and product (Å; atoms numbered as listed): C2–N4 1.50, 1.99, 2.34